[R]C1OC1CCl: calculated barriers for 5 substituents R (gas phase, electronic energies; closed-shell steps only; lowest routes found; ±1.4 kcal/mol)

R = 4-pyridyl: ClC[C@@H]1O[C@H]1c1ccncc1 → O=C(CCl)Cc1ccncc1

R,barrier relative to R = H / kcal/mol,reaction energy / kcal/mol
4-fluorophenyl,-11.0,-22.0
4-pyridyl,-4.9,-22.2
H,0.0,-26.8
fluoromethyl,2.3,-24.0
carbamoyl,3.5,-22.4
(R = H: 62.0 kcal/mol)